Lowest calculated barriers found (gas phase, electronic energies; reactants and products apart)

C=C=NCCN.O=c1occ(CF)o1
1. C=C(/N=C/CN)C1(CF)COC(=O)O1; barrier 33.0 ± 1.0 kcal/mol   ΔE -35.6 ± 1.0 kcal/mol
COC(Cl)C=C=O
1. CO/C=C/C(=O)Cl; barrier 18.9 ± 0.5 kcal/mol   ΔE -16.0 ± 0.5 kcal/mol
2. COC=C=C=O.Cl; barrier 36.0 ± 0.5 kcal/mol   ΔE 19.9 ± 0.5 kcal/mol
3. COC(=O)/C=C/Cl; barrier 39.5 ± 0.5 kcal/mol   ΔE -22.6 ± 0.5 kcal/mol
4. C=O.O=C/C=C/Cl; barrier 56.9 ± 0.5 kcal/mol   ΔE 11.9 ± 0.5 kcal/mol
5. CCl.O=C=CC=O; barrier 63.2 ± 0.5 kcal/mol   ΔE -0.6 ± 0.5 kcal/mol
C=C/C(C)=C(\C)C(C)=O
1. C=CC(=C)/C(C)=C(/C)O; barrier 31.3 ± 0.4 kcal/mol   ΔE 7.8 ± 0.4 kcal/mol
2. C=C(C(C)=O)/C(C)=C\C; barrier 36.9 ± 0.4 kcal/mol   ΔE -0.7 ± 0.4 kcal/mol
3. C=C=C(C)/C(C)=C(/C)O; barrier 73.8 ± 0.4 kcal/mol   ΔE 20.4 ± 0.4 kcal/mol
4. C.C=CC(=C)C(C)=C=O; barrier 82.1 ± 0.4 kcal/mol   ΔE 24.1 ± 0.4 kcal/mol
C=C1[C@H]2C=N[C@]1(NC)C2=O
1. C=C1C=CN=C1NC.[C-]#[O+]; barrier 8.3 ± 0.7 kcal/mol   ΔE -35.7 ± 0.7 kcal/mol
2. C=C1/C(=N/C)C(=O)C1C=N; barrier 75.0 ± 2.1 kcal/mol   ΔE -10.3 ± 0.7 kcal/mol